Computed activation energies (gas phase, electronic energies; relative to separate molecules; closed-shell steps only; from a machine-learned potential)

reaction, barrier (eV)
C/C(N)=C(/N)N=N -> CC1(N)NN=C1N | 1.42 ± 0.02
C/C(N)=C(/N)N=N -> N=N[C@]1(N)C[C@H]1N | 3.33 ± 0.09
NCSC1=CN1.ONCC1C=C1 -> NCSC1=N[C@H]1[C@@H]1C[C@H]1CNO | 0.36 ± 0.04
NCSC1=CN1.ONCC1C=C1 -> NCSC1=NC1.ONCC1C=C1 | 1.09 ± 0.04
COCC(F)(F)OC(=O)O -> COCC(O)(F)F.O=C=O | 1.78 ± 0.03
COCC(F)(F)OC(=O)O -> COC=C(F)F.O=C(O)O | 2.47 ± 0.03
COCC(F)(F)OC(=O)O -> COCC(=O)F.O=C(O)F | 2.51 ± 0.03
COCC(F)(F)OC(=O)O -> CO/C=C(/F)OC(=O)O.F | 3.28 ± 0.03
COCC(F)(F)OC(=O)O -> CO/C=C(\F)OC(=O)O.F | 3.30 ± 0.03
COCC(F)(F)OC(=O)O -> FC1(F)COCO1.O=CO | 3.56 ± 0.03
COCC(F)(F)OC(=O)O -> COC1C(O)(O)OC1(F)F | 3.85 ± 0.03
CC#CSC(C)(CC)N=N -> CC/C(C)=N\NC(C)=C=S | 1.12 ± 0.03
CC#CSC(C)(CC)N=N -> CC#CS.CCC(C)=[N+]=[N-] | 1.65 ± 0.03
CC#CSC(C)(CC)N=N -> C/C=C(\C)N=N.CC=C=S | 1.98 ± 0.03
CC#CSC(C)(CC)N=N -> C/C=C(/C)N=N.CC=C=S | 2.27 ± 0.03
CC#CSC(C)(CC)N=N -> C=C.CC#CS/C(C)=N\N | 2.53 ± 0.03
COCC(C)/C=N/O -> COCC(C)/C=[NH+]/[O-] | 2.48 ± 0.02
COCC(C)/C=N/O -> COCC(C)C#N.O | 2.61 ± 0.03
COCC(C)/C=N/O -> COC/C(C)=C/NO | 3.13 ± 0.02
COCC(C)/C=N/O -> COCC(C)CN=O | 3.29 ± 0.02
COCC(C)/C=N/O -> C[C@H]1COC[C@@H]1NO | 4.06 ± 0.02
C#CN(CO)CC=O -> C=C=NCC=O.C=O | 1.66 ± 0.02
C#CN(CO)CC=O -> C#CN1COC(O)C1 | 1.82 ± 0.02
C#CN(CO)CC=O -> C#CNCC=O.C=O | 2.24 ± 0.03
C#CN(CO)CC=O -> C=COC=C=NCO | 2.26 ± 0.02
C#CN(CO)CC=O -> C=C=NCO.C=C=O | 2.76 ± 0.03
CC(C)=C(Cl)CN -> CC(C)=C(N)CCl | 2.83 ± 0.02
CC(C)=C(Cl)CN -> C=C(C)C(=C)Cl.N | 3.10 ± 0.02
CC(C)=C(Cl)CN -> C/C(Cl)=C(\C)CN | 3.53 ± 0.02
C[C@]12C=C[SiH2]S[C@H]1C2 -> CC1=CC[SiH2]SC=C1 | 2.17 ± 0.09
C[C@]12C=C[SiH2]S[C@H]1C2 -> C/C(=C\C=[SiH2])CC=S | 2.77 ± 0.02
C[C@]12C=C[SiH2]S[C@H]1C2 -> CC1=CC=[SiH]SCC1 | 2.80 ± 0.09
C[C@]12C=C[SiH2]S[C@H]1C2 -> CC1(/C=C\[SiH]=S)CC1 | 3.63 ± 0.09
C[C@]12C=C[SiH2]S[C@H]1C2 -> CC1(/C=C\[SiH2]S)C=C1 | 3.93 ± 0.02